Computed reactions, easiest found (electronic energies, gas phase; reactants and products apart; closed-shell steps only)

Reactant: CC1(F)NCN1.CCC#CNS
Product: CC1(F)NCN1.CCC=C=NS
Barrier: 33.0 ± 0.8 kcal/mol
Reaction energy: -14.2 ± 0.8 kcal/mol

Reactant: CC1(F)NCN1.CCC#CNS
Product: CC/C(=[C-]/[NH2+]S)CC1(F)NCN1
Barrier: 71.9 ± 0.8 kcal/mol
Reaction energy: 19.1 ± 0.8 kcal/mol

Reactant: CC1=NN=C(C)NN1
Product: CC1=NNC(C)=[NH+][N-]1
Barrier: 44.0 ± 0.6 kcal/mol
Reaction energy: 11.0 ± 0.6 kcal/mol

Reactant: CC1=NN=C(C)NN1
Product: CC(=N)/N=N/C(C)=N
Barrier: 47.7 ± 2.3 kcal/mol
Reaction energy: -2.8 ± 0.6 kcal/mol

Reactant: CC1=NN=C(C)NN1
Product: CC1=NNC(C)N=N1
Barrier: 55.5 ± 0.6 kcal/mol
Reaction energy: 2.9 ± 0.6 kcal/mol

Reactant: CC1=NN=C(C)NN1
Product: C=C1NN=C(C)NN1
Barrier: 64.1 ± 0.6 kcal/mol
Reaction energy: 9.1 ± 0.6 kcal/mol

Reactant: CC1=NN=C(C)NN1
Product: C=C1N=NC(C)NN1
Barrier: 70.2 ± 0.6 kcal/mol
Reaction energy: 23.6 ± 0.6 kcal/mol